Calculated relative energies of isomers, kcal/mol (electronic energies, gas phase; best shapes found; machine-learned potential)

| isomer | energy |
|---|---|
| CCC1OC(=O)C(F)=C1Br | 0.0 |
| CCC1(F)C(=O)OC=C1Br | 4.2 ± 0.7 |
| O=CC1(F)CCOC=C1Br | 17.8 ± 0.7 |
| CCOC1C(=O)C(F)=C1Br | 42.0 ± 0.7 |
| CCO/C=C(/Br)C(F)=C=O | 53.1 ± 0.7 |
| CCO[C@H]1[C@@]2(Br)C(=O)[C@@]12F | 69.2 ± 0.7 |

| isomer | energy |
|---|---|
| C=C(C)C(=N)O/C(Cl)=N/SC | 0.0 |
| CS/N=C(\Cl)OC1=C(C)CN1 | 24.5 ± 0.8 |
| C=C1CN[C@]12O[C@@H](Cl)N2SC | 30.1 ± 0.8 |
| CS/N=C(\Cl)O[C@H]1N2C[C@]12C | 38.6 ± 0.8 |

| isomer | energy |
|---|---|
| N#Cc1ccc(C2COC2=O)cc1 | 0.0 |
| N#Cc1ccc(C(=C=O)CO)cc1 | 12.6 ± 0.9 |
| N#Cc1ccc(C2=C(O)OC2)cc1 | 24.7 ± 0.9 |

| isomer | energy |
|---|---|
| C[C@H]1CC(=O)CC[C@H]1Cl | 0.0 |
| C[C@H]1C=C(O)CC[C@H]1Cl | 10.3 ± 0.6 |
| CC[C@@H](Cl)[C@@H](C)C=C=O | 25.5 ± 0.6 |
| C=C(C)C(Cl)CCC=O | 26.1 ± 0.6 |

| isomer | energy |
|---|---|
| FC1=CCOCC=C1CBr | 0.0 |
| C=CC1(Br)COCC=C1F | 0.6 ± 0.7 |
| C=CC1(CBr)OCC=C1F | 2.6 ± 0.7 |
| C[C@H]1[C@@]2(CBr)OC=C[C@@]12F | 4.4 ± 0.7 |

| isomer | energy |
|---|---|
| C[BH-]1CCC=[O+]1 | 0.0 |
| CBC/C=C\O | 14.5 ± 0.4 |
| CB/C=C\CO | 18.4 ± 0.4 |
| CB[C@H]1C[C@H]1O | 22.9 ± 0.4 |
| CB=CC(C)O | 29.3 ± 0.5 |
| C/B=C/CCO | 34.5 ± 0.4 |

| isomer | energy |
|---|---|
| CCC1(Cl)NCNC1=O | 0.0 |
| C=NC(Cl)(CC)C(N)=O | 8.6 ± 0.6 |
| C=NC(Cl)(CC)C(=N)O | 22.8 ± 0.6 |

| isomer | energy |
|---|---|
| C[SiH2]C(C)(SC)C(=O)O | 0.0 |
| CO/C(O)=C\[SiH](C)SC | 7.5 ± 0.6 |
| COC(=O)C([SiH2]C)SC | 9.3 ± 0.6 |
| CO/C(O)=C(/[SiH2]C)SC | 29.9 ± 0.6 |

| isomer | energy |
|---|---|
| C=C(F)C=C=S | 0.0 |
| FC1C=CC1=S | 5.7 ± 0.4 |
| FC(=S)C1=CC1 | 26.9 ± 0.4 |
| F[C@]12C[C@H]1C2=S | 27.9 ± 0.4 |
| FC12CC1=C2S | 50.4 ± 0.4 |

| isomer | energy |
|---|---|
| C[C@H](N)[C@H]1[C@@H](C)P1C | 0.0 |
| CP/C(C)=C/C(C)N | 3.6 ± 0.6 |
| CP[C@H](C)[C@@H]1N[C@H]1C | 13.8 ± 0.6 |
| CP/C(C)=[C-]/C(C)[NH3+] | 72.7 ± 0.6 |